Lowest calculated barriers found (gas phase, no zero-point energy; relative to separate molecules; products apart, ions in contact; closed-shell steps only; ±0.7 kcal/mol)

Start: CC(Cl)NC(=N)CCN
- C/C=N/C(=N)CCN.Cl: activation energy 34 kcal/mol, reaction energy 21 kcal/mol  (loss of hydrogen chloride)
- CC(Cl)/N=C(/N)CCN: activation energy 47 kcal/mol, reaction energy 1 kcal/mol  ([1,3] hydrogen shift)
- C=CNC(=[NH2+])CCN.[Cl-]: activation energy 48 kcal/mol, reaction energy 9 kcal/mol  (loss of chloride)
- C=C(N)NC(C)Cl.C=N: activation energy 52 kcal/mol, reaction energy 32 kcal/mol
- C=CCl.N=C(N)CCN: activation energy 92 kcal/mol, reaction energy 25 kcal/mol
- C.N=C(CCN)/N=C\Cl: activation energy 113 kcal/mol, reaction energy 26 kcal/mol  (loss of methane)

* * *

Start: CC(=O)NCCl.FC(Br)C1=CC1
- C=C(NCCl)O[C@@H]1C[C@H]1[C@H](F)Br: activation energy 33 kcal/mol, reaction energy -19 kcal/mol  (addition)
- C/C(=N/CCl)O[C@@H]1C[C@H]1[C@@H](F)Br: activation energy 44 kcal/mol, reaction energy -24 kcal/mol  (addition)
- C[C@@H](NCCl)O[C@@H]1C=C1[C@H](F)Br: activation energy 49 kcal/mol, reaction energy 8 kcal/mol  (addition)
- C[C@@](O)(NCCl)C1=C([C@H](F)Br)C1: activation energy 60 kcal/mol, reaction energy 0 kcal/mol  (addition)

* * *

Start: C=CCNC(N)CCOC
- C=CCN.COCCC=N: activation energy 57 kcal/mol, reaction energy 16 kcal/mol
- C=CCN.COC/C=C/N: activation energy 74 kcal/mol, reaction energy 18 kcal/mol
- C=CC/N=C\N.CCOC: activation energy 87 kcal/mol, reaction energy 10 kcal/mol
- C=CCNC=N.CCOC: activation energy 104 kcal/mol, reaction energy 8 kcal/mol

* * *

Start: C=C(/C=C/N)/C=C/CC
- CCC1C=C(/C=C/N)C1: activation energy 42 kcal/mol, reaction energy 6 kcal/mol  (ring closure (ring of 4))
- CC/C=C/C(C)=C\C=N: activation energy 75 kcal/mol, reaction energy -5 kcal/mol  ([1,5] hydrogen shift)